Calculated start, saddle point and product (electronic energies, gas phase; machine-learned potential, ±0.6 kcal/mol)

CCCC(C)(O)C=C=N → CCC/C(C)=C/C#N.O (loss of water)

22
reactant, positions in Å
C -2.00 -0.81 0.95
C -1.78 0.62 0.46
C -0.39 1.20 0.69
C 0.78 0.59 -0.10
C 0.47 0.53 -1.59
O 1.89 1.49 -0.00
C 1.16 -0.77 0.45
C 1.68 -1.71 -0.29
N 2.02 -2.63 -1.03
H -3.03 -1.12 0.78
H -1.80 -0.87 2.03
H -1.34 -1.52 0.45
H -2.02 0.69 -0.61
H -2.50 1.27 0.97
H -0.14 1.13 1.76
H -0.40 2.26 0.44
H 1.36 0.21 -2.14
H 0.18 1.52 -1.94
H -0.33 -0.18 -1.79
H 2.21 1.46 0.90
H 1.05 -0.95 1.52
H 3.03 -2.69 -1.20

22
transition state, 43 kcal/mol above the reactant
C -2.21 -0.49 1.05
C -1.66 0.84 0.54
C -0.14 0.99 0.62
C 0.66 0.03 -0.25
C 0.28 0.08 -1.72
O 2.11 0.68 -0.30
C 0.79 -1.34 0.33
C 1.97 -1.79 -0.17
N 3.00 -1.64 -0.77
H -3.30 -0.47 1.03
H -1.90 -0.68 2.07
H -1.87 -1.32 0.44
H -1.98 1.01 -0.48
H -2.09 1.65 1.13
H 0.18 0.86 1.66
H 0.12 2.00 0.31
H 0.97 -0.52 -2.30
H 0.29 1.10 -2.09
H -0.72 -0.33 -1.83
H 2.31 0.94 0.60
H 0.50 -1.55 1.34
H 2.79 -0.35 -0.52

22
product, -22 kcal/mol relative to the reactant
C -2.48 -0.76 0.66
C -1.90 0.63 0.47
C -0.41 0.69 0.79
C 0.42 -0.24 -0.04
C 0.35 -0.08 -1.53
O 2.54 2.06 -0.14
C 1.20 -1.16 0.55
C 2.03 -2.07 -0.19
N 2.70 -2.80 -0.78
H -3.55 -0.77 0.46
H -2.33 -1.11 1.69
H -2.01 -1.49 0.00
H -2.07 0.96 -0.56
H -2.42 1.34 1.11
H -0.25 0.47 1.85
H -0.04 1.71 0.62
H 1.05 -0.72 -2.04
H 0.55 0.96 -1.79
H -0.66 -0.31 -1.88
H 3.39 2.50 -0.26
H 1.23 -1.26 1.62
H 2.76 1.15 0.07

Bond lengths, start to saddle to product (Å; atoms in order): C4–O6 1.44, 1.59, 3.13; N9–H22 1.02, 1.33, 4.04; O6–H22 4.50, 1.25, 0.96